Isomers, calculated energies in kcal/mol (gas phase, electronic energies; best shapes found; ±0.6 kcal/mol)

isomer,energy
CCN(C(N)=O)C(O)Cl,0
CCN(Cl)C(O)C(N)=O,31
CCN(Cl)C(O)C(=N)O,47